Isomers, calculated energies in kcal/mol (gas phase, no zero-point energy; best shapes found; ±0.6 kcal/mol)

| isomer | energy |
|---|---|
| CC(=N)CNBC(C)C | 0 |
| BN(CC(C)=N)C(C)C | 11 |
| CC1C[NH+]2[BH2-]C2(C)CN1 | 30 |
| CC(=N)C[NH+]1[BH2-]C1(C)C | 33 |

| isomer | energy |
|---|---|
| C=C(C)C(C=O)CC | 0 |
| C=C1COCC1CC | 5 |
| CC[C@]12COC[C@H]1C2 | 8 |

| isomer | energy |
|---|---|
| C[C@H]1C=C([C@H](C)C=S)NCC1 | 0 |
| CC/C(C)=C\C(=N)C(C)C=S | 12 |
| C=N/C(=C\C(C)C)C(C)C=S | 22 |
| C/C(=C\[S-])C1=CC(C)CC[NH2+]1 | 30 |

| isomer | energy |
|---|---|
| CCC1=CCSC1C | 0 |
| C/C=C(\CC)C1CS1 | 18 |
| C=C(S)/C(=C/C)CC | 18 |
| C=C/C(=C\CS)CC | 19 |
| C/C=C(\CC)CC=S | 21 |
| C=[S+][CH-]/C(=C/C)CC | 50 |